Calculated reactions (electronic energies, gas phase; relative to separate molecules)

reaction, barrier (kJ/mol)
C[C@@H]1O[C@@H]1N.[O-]C(F)=C=[NH+]P>>C[C@@H]1O[C@@H]1[NH2+]/C(NP)=C(\[O-])F  -5 ± 3
CN(C)CC(=O)S>>CN(C)CC(O)=S  137 ± 2
CN(C)CC(=O)S>>CN(C)C=C=O.S  276 ± 2
CN(C)CC(=O)S>>CN(C)/C=C(\O)S  324 ± 2
CN(C)CC(=O)S>>CN1CC(=O)C1.S  366 ± 2
CN(C)CC(=O)S>>CN(C)C(=O)CS  371 ± 2
FC1=C(Br)ON1.NC(O)(O)C=S>>NC(O)(O)CSC1(Br)ON=C1F  41 ± 4
FC1=C(Br)ON1.NC(O)(O)C=S>>NC(O)(O)[C@@H](S)[C@]1(Br)ON=C1F  50 ± 4
C1CPNN1.CSN[SiH3]>>CSN[SiH2]N1CCPN1.[H][H]  165 ± 3
C1CPNN1.CSN[SiH3]>>CSN[SiH2]NCCPN  252 ± 9
CN(C)NC=N.NC/C=C/CF>>CN(C)/N=C\NC(CF)CCN  179 ± 4
CN(C)NC=N.NC/C=C/CF>>CN(CC(CN)CCF)NC=N  365 ± 4
CCC[SiH](C)C#CNCS>>CCC[Si@@H](C)[C@@H]1[C]NCS1  138 ± 3
CCC[SiH](C)C#CNCS>>C=S.CCC[SiH](C)C#CN  174 ± 3
CCC[SiH](C)C#CNCS>>C=NC#C[SiH](C)CCC.S  223 ± 3
CCC[SiH](C)C#CNCS>>CCC[SiH](C)C=C=NCS  319 ± 3
CO[C@@H]1C[C@](N)(S)SS1>>CO[C@@H]1C[C@]([NH3+])([S-])SS1  125 ± 3
CO[C@@H]1C[C@](N)(S)SS1>>COC(CC(N)=S)SS  130 ± 3
CO[C@@H]1C[C@](N)(S)SS1>>COC1CC(=N)SS1.S  174 ± 3
CO[C@@H]1C[C@](N)(S)SS1>>CO/C=C\C(N)(S)SS  256 ± 3
N=C=CCC=O.O=C=C=NSS>>N=C=CC(C=O)C(=O)/C=N/SS  101 ± 9
O=C(S)CBr>>OC(=S)CBr  135 ± 2
O=C(S)CBr>>O=C=CBr.S  270 ± 2
O=C(S)CBr>>O/C(S)=C/Br  274 ± 1
O=C(S)CBr>>CBr.O=C=S  294 ± 1
O=C(S)CBr>>SC1(Br)CO1  300 ± 2
NC1(CBr)CC1.S=C=C1C=CO1>>S=C=C1CC(NC2(CBr)CC2)O1  162 ± 9
NC1(CBr)CC1.S=C=C1C=CO1>>N[C@@]1(CBr)C[C@H]1[C@@H]1C=C(C=S)O1  260 ± 4
NC1(CBr)CC1.S=C=C1C=CO1>>N[C@@]1(CBr)CC(=S)C2=C[C@@H](C1)O2  290 ± 9
NCC(=O)S>>NCC(O)=S  132 ± 2
NCC(=O)S>>N.S=C1CO1  192 ± 1
NCC(=O)S>>NC=C=O.S  273 ± 2
NCC(=O)S>>NCS.[C-]#[O+]  283 ± 2
NCC(=O)S>>N/C=C(/O)S  293 ± 1
NCC(=O)S>>O=C1CN1.S  301 ± 1
NCC(=O)S>>CN.O=C=S  315 ± 9
C/N=C/[C@@H](C)[C@@](C)(N)NC>>C/N=C/C(C)C(C)=N.CN  216 ± 3
C/N=C/[C@@H](C)[C@@](C)(N)NC>>CN[C@H]1N[C@@](C)(NC)[C@@H]1C  265 ± 3
C/N=C/[C@@H](C)[C@@](C)(N)NC>>C/N=C/C(C)/C(C)=N/C.N  268 ± 3
C/N=C/[C@@H](C)[C@@](C)(N)NC>>C=C(NC)C(C)/C=N/C.N  288 ± 3
C/N=C/[C@@H](C)[C@@](C)(N)NC>>C.C/N=C/C(C)C(=N)NC  338 ± 3